Ring closure (ring of 4), calculated (gas phase, electronic energies)

(reaction energy, barrier; kcal/mol)
C=CC(=C)/C=C/CF → FC/C=C/C1=CCC1: 6.1 ± 0.6, 42.5 ± 0.6
C=C(C)C(=C)/C=C/[SiH3] → C=C(C)C1=CC([SiH3])C1: 6.2 ± 0.6, 42.4 ± 0.6
C=C/C=C\[SiH3] → [SiH3]C1C=CC1: 11.5 ± 0.3, 43.4 ± 0.7
C=CC(=C)S(C)=O → CS(=O)C1=CCC1: 10.8 ± 0.5, 46.1 ± 0.5
C=C/C=C\CC(C)=O → CC(=O)CC1C=CC1: 10.3 ± 0.3, 49.5 ± 0.3
C=CC(=C)OC(F)(F)F → FC(F)(F)OC1=CCC1: 8.2 ± 0.6, 44.2 ± 0.7
C=C(/C=C\Cl)NC(C)=O → CC(=O)NC1=CC(Cl)C1: 4.0 ± 0.6, 49.4 ± 0.6
C=C/C=C\S → SC1C=CC1: 11.7 ± 0.3, 54.1 ± 0.4
C=CC(=C)C(C)C → CC(C)C1=CCC1: 8.2 ± 0.3, 45.1 ± 0.4
C=C(/C=C/C(F)F)C1CCC1 → FC(F)C1C=C(C2CCC2)C1: 7.3 ± 0.8, 46.5 ± 0.8